Isomers by computed energy, kcal/mol (electronic energies, gas phase; best shapes found; ±0.7 kcal/mol)

O=C/C=C\NC(=O)Br  0
N=C(Br)O/C=C\C=O  30
Br[C@@]12N[C@@H](C=CO1)O2  49

NCC(Br)CC(F)(F)F  0
NCCC(Br)C(F)(F)F  2
NCCC(F)C(F)(F)Br  17

CP(C)C/C=[O+]\C(C)(C)C  0
CP(C)[CH+]COC(C)(C)C  4
CP(C)C1C[O+]1C(C)(C)C  22
CC(C)C[O+]1CC1P(C)C  31
CC(C)(C)[O+]1C=P(C)(C)C1  49

C[C@@H]1O[C@H](N)OC=C1CCl  0
CC(OC=N)/C(=C\O)CCl  6
CC(O)/C(=C\OC=N)CCl  13
C[C@@H]1O[C@@H]2N[C@@H](O2)[C@H]1CCl  17